Easiest reactions found, calculated (electronic energies, gas phase; relative to the pair in contact; products in contact; ±0.5 kcal/mol)

Reactions of BrCBr.C=[N+]([O-])[O-]
- O=[N+]([O-])CCBr.[Br-]: barrier 15.2 kcal/mol, reaction energy -40.4 kcal/mol
- C=[N+]([O-])OCBr.[Br-]: barrier 16.6 kcal/mol, reaction energy -18.5 kcal/mol
- Br[CH-]Br.C[N+](=O)[O-]: barrier 19.9 kcal/mol, reaction energy 13.9 kcal/mol